Lowest calculated barriers found (electronic energies, gas phase; products apart; ±0.03 eV)

Start: CC(=O)NC1CCC1=O
- C=C.CC(=O)NC=C=O: reaction energy 1.46 eV   activation energy 2.05 eV
- C=C(O)NC1CCC1=O: reaction energy 1.07 eV   activation energy 2.94 eV
- C=CC(=O)CNC(C)=O: reaction energy -0.16 eV   activation energy 2.95 eV
- CC(=O)NCCC=C=O: reaction energy 0.12 eV   activation energy 3.48 eV
- CC(=O)NC1CC=C1O: reaction energy 0.65 eV   activation energy 3.51 eV
- C.O=C=NC1CCC1=O: reaction energy 0.74 eV   activation energy 3.78 eV
- CCC(=O)/C=N/C(C)=O: reaction energy 0.16 eV   activation energy 3.98 eV


Start: COC(=O)C1CCC1=O
- C=C.COC(=O)C=C=O: reaction energy 1.01 eV   activation energy 2.13 eV
- CO/C(O)=C/CC=C=O: reaction energy 1.18 eV   activation energy 2.15 eV
- C=C=O.C=CC(=O)OC: reaction energy 1.04 eV   activation energy 2.19 eV
- COC(=O)[C@H]1C[C@@H]1C=O: reaction energy 0.14 eV   activation energy 3.41 eV
- CCC(=C=O)C(=O)OC: reaction energy -0.19 eV   activation energy 3.46 eV
- COC(=O)C1CC=C1O: reaction energy 0.58 eV   activation energy 3.55 eV